Lowest calculated barriers found (gas phase, electronic energies; products apart; closed-shell steps only)

CCC1(C=N)CC1
→ CCC1=CNCC1: barrier 235 ± 9 kJ/mol, ΔE = -51 ± 2 kJ/mol
→ CCC(=C=N)CC: barrier 266 ± 9 kJ/mol, ΔE = 7 ± 2 kJ/mol
→ CC[C@@]12C[C@@H]1[C@@H]2N: barrier 269 ± 2 kJ/mol, ΔE = 99 ± 2 kJ/mol
→ C#N.CCC1CC1: barrier 423 ± 2 kJ/mol, ΔE = 54 ± 2 kJ/mol

C/C(Br)=C(/F)[Si](C)(N)C=O
→ C=C(Br)[C@@]1(F)[C@@H](O)[Si@@]1(C)N: barrier 191 ± 3 kJ/mol, ΔE = 110 ± 3 kJ/mol
→ C=C(Br)[C@@]1(F)[C@@H](O)[Si@]1(C)N: barrier 194 ± 3 kJ/mol, ΔE = 113 ± 3 kJ/mol
→ C/C(Br)=C(/F)[Si@@]1(C)N[C@@H]1O: barrier 260 ± 3 kJ/mol, ΔE = 131 ± 3 kJ/mol
→ C/C(Br)=C/F.C[Si](=N)C=O: barrier 318 ± 3 kJ/mol, ΔE = 219 ± 3 kJ/mol
→ C/C(=C(/F)Br)[Si](C)(N)C=O: barrier 345 ± 3 kJ/mol, ΔE = -2 ± 3 kJ/mol

C=N[Si@@H](OC)[C@@H](C)ON
→ C=CO[SiH](N=C)OC.N: barrier 164 ± 3 kJ/mol, ΔE = -222 ± 3 kJ/mol
→ C=N[SiH](N)OC.CC=O: barrier 175 ± 3 kJ/mol, ΔE = -219 ± 3 kJ/mol
→ C=C[SiH](N=C)OC.NO: barrier 256 ± 3 kJ/mol, ΔE = 62 ± 3 kJ/mol

C=C(O)/N=C(/O)Cl
→ C=C(O)NC(=O)Cl: barrier 153 ± 2 kJ/mol, ΔE = -60 ± 2 kJ/mol
→ OC1=NC(O)(Cl)C1: barrier 161 ± 2 kJ/mol, ΔE = 1 ± 2 kJ/mol
→ C=C=O.N=C(O)Cl: barrier 196 ± 2 kJ/mol, ΔE = 49 ± 2 kJ/mol
→ C=C=NC(O)(O)Cl: barrier 245 ± 2 kJ/mol, ΔE = 54 ± 2 kJ/mol